Computed reactions and their energies (gas phase, electronic energies; relative to separate molecules; products apart, ions in contact)

From C=NC(=S)SN
- [S-]C1=NC[NH2+]S1: ΔE +62 ± 2 kJ/mol
- NSC1=NCS1: ΔE +17 ± 2 kJ/mol
- NSCN=C=S: ΔE -42 ± 2 kJ/mol
- CN=C=S.N=S: ΔE +122 ± 9 kJ/mol

From CC(=O)C(=S)N(C)C
- C=C([O-])C(S)=[N+](C)C: ΔE +170 ± 2 kJ/mol
- C/N=C(/SC)C(C)=O: ΔE +32 ± 2 kJ/mol
- C=C(O)C(=S)N(C)C: ΔE +36 ± 2 kJ/mol
- C=C=O.CN(C)C=S: ΔE +112 ± 2 kJ/mol
- C.CN1CC(=O)C1=S: ΔE +93 ± 2 kJ/mol

From C=NC(=N)CC.C=NNCC
- C=NC(N)(CC)C/N=N/CC: ΔE -76 ± 3 kJ/mol

From C=CCC(Cl)CC[O-]
- C=C/C=C/CCO.[Cl-]: ΔE -152 ± 2 kJ/mol
- [CH2-]/C=C\C(Cl)CCO: ΔE +15 ± 2 kJ/mol
- C=CC[C-](Cl)CCO: ΔE +64 ± 2 kJ/mol

From CC/C=N/SC.COC(F)N=N
- CC[C@@H](/N=N\[C@H](F)OC)NSC: ΔE -40 ± 4 kJ/mol
- CCCN(N/N=C(\F)OC)SC: ΔE -2 ± 4 kJ/mol

From CC(C)(O)SCN
- CC(C)=O.NCS: ΔE +50 ± 2 kJ/mol
- C=N.CC(C)(O)S: ΔE +98 ± 2 kJ/mol
- C=C(C)O.NCS: ΔE +96 ± 2 kJ/mol
- CC(C)(O)[NH2+]C[S-]: ΔE +85 ± 2 kJ/mol
- C=C(C)SCN.O: ΔE +72 ± 2 kJ/mol
- C.CC(=O)SCN: ΔE +5 ± 2 kJ/mol

From Br[C@@H]1O[C@@]12CO2
- O=CC1(Br)CO1: ΔE -105 ± 2 kJ/mol
- O=C1COC1Br: ΔE -136 ± 2 kJ/mol
- O=C1OCC1Br: ΔE -219 ± 2 kJ/mol
- O=C1CC(Br)O1: ΔE -234 ± 2 kJ/mol

From CC(N)(F)C=S.CCOC(N)O
- CCO[C@@H](N)O[C@@H](S)[C@](C)(N)F: ΔE -72 ± 4 kJ/mol

From CBC.CC1=C(CCl)S1
- C[BH-](C)C1(CCl)[S+]=C1C: ΔE -33 ± 3 kJ/mol
- C[B-]1(C)[S+]2C(CCl)C21C: ΔE -260 ± 3 kJ/mol
- CB(C)[C@@]1(C)S[C@@H]1CCl: ΔE -279 ± 3 kJ/mol

From CC/C(N)=C(/N)C(N)S
- CC/C(N)=C(/N)C([NH3+])[S-]: ΔE +69 ± 3 kJ/mol

From F[C@@H]1C[C@@]12NO2
- C=CF.N=C=O: ΔE -319 ± 2 kJ/mol
- ONC1=CC1F: ΔE -15 ± 2 kJ/mol

From [O-]CCC(Cl)c1cccs1
- OCCC(Cl)c1[c-]ccs1: ΔE +27 ± 3 kJ/mol
- OCC[C-](Cl)c1cccs1: ΔE +5 ± 3 kJ/mol
- C1=CC2OCCC=C2S1.[Cl-]: ΔE -76 ± 3 kJ/mol
- Cl[C@@H]1CCO[C@@]12C=C[CH-]S2: ΔE +77 ± 3 kJ/mol
- C=Cc1cccs1.C=O.[Cl-]: ΔE -94 ± 3 kJ/mol
- OC/C=C/c1cccs1.[Cl-]: ΔE -158 ± 3 kJ/mol